Calculated reactions, lowest barriers found (gas phase, no zero-point energy; products apart; machine-learned potential, ±0.5 kcal/mol)

reactant: CC1(C(N)S)CC1
product: CC1(C([NH3+])[S-])CC1
barrier: 30 kcal/mol
reaction energy: 20 kcal/mol

reactant: CC1(C(N)S)CC1
product: CC1(C=N)CC1.S
barrier: 36 kcal/mol
reaction energy: 14 kcal/mol

reactant: CC1(C(N)S)CC1
product: C[C@]1(S)CC[C@@H]1N
barrier: 59 kcal/mol
reaction energy: -5 kcal/mol

reactant: CC1(C(N)S)CC1
product: CC/C(C)=C(/N)S
barrier: 61 kcal/mol
reaction energy: -10 kcal/mol

reactant: CC1(C(N)S)CC1
product: CC[C@]1(C)N[C@@H]1S
barrier: 79 kcal/mol
reaction energy: 4 kcal/mol